Easiest reactions found, calculated (electronic energies, gas phase; reactants and products apart; closed-shell steps only)

From CO[C@@](C)(O)[C@@H](C)ON

| product | barrier (kcal/mol) | reaction energy (kcal/mol) | kind |
|---|---|---|---|
| CC(=O)C(C)ON.CO | 44.8 ± 0.6 | 11.5 ± 0.6 | loss of methanol |


From C[C@@H]1SCC[C@@H]([SiH3])C1=O

| product | barrier (kcal/mol) | reaction energy (kcal/mol) | kind |
|---|---|---|---|
| CC1SCCC=C1O[SiH3] | 26.4 ± 0.7 | -11.2 ± 0.6 | [1,3] shift of a group |
| C/C=C(/O)C([SiH3])CC=S | 60.5 ± 0.6 | 30.6 ± 0.7 |  |
| CC1SCCC([SiH3])=C1O | 61.9 ± 0.6 | 8.5 ± 0.6 | [1,3] hydrogen shift |
| C/C=C(\O)C([SiH3])CC=S | 63.1 ± 0.6 | 28.6 ± 0.7 |  |
| CC1=C(O)C([SiH3])CCS1 | 72.2 ± 0.6 | 8.8 ± 0.6 | [1,3] hydrogen shift |
| C=C[C@@H]([SiH3])C(=O)[C@H](C)S | 78.1 ± 2.1 | 18.1 ± 0.7 |  |
| CC(=C=O)SCCC[SiH3] | 84.8 ± 0.6 | 23.9 ± 0.7 |  |
| CCSCCC([SiH3])=C=O | 89.1 ± 0.7 | 18.2 ± 0.6 |  |


From C=CC=O.CO

| product | barrier (kcal/mol) | reaction energy (kcal/mol) | kind |
|---|---|---|---|
| COC/C=C\O | 21.1 ± 0.3 | -9.2 ± 0.2 | addition |
| C=CC(O)OC | 34.3 ± 0.3 | -11.0 ± 0.2 | addition |
| O/C=C\CCO | 50.1 ± 0.3 | -19.7 ± 0.3 | addition |
| COC(C)C=O | 56.2 ± 0.2 | -15.4 ± 0.2 | addition |


From N#Cc1ccc(C=O)cc1.O=[O+][O-]

| product | barrier (kcal/mol) | reaction energy (kcal/mol) | kind |
|---|---|---|---|
| N#CC1=C[C@@H]2OOO[C@]2(C=O)C=C1 | 15.4 ± 0.9 | -16.6 ± 0.9 | cycloaddition |
| N#C[C@@]12C=CC(C=O)=C[C@@H]1OOO2 | 18.2 ± 0.9 | -15.8 ± 0.9 | cycloaddition |


From O=CC=O.O=CO

| product | barrier (kcal/mol) | reaction energy (kcal/mol) | kind |
|---|---|---|---|
| O=COC(O)C=O | 9.6 ± 0.3 | -12.8 ± 0.3 | addition |
| O[C@H]1O[C@@H]2O[C@@H]2O1 | 31.1 ± 0.3 | 8.9 ± 0.3 |  |
| O=C1COC(O)O1 | 49.8 ± 0.3 | -25.1 ± 0.3 |  |
| O=C=COC(O)O | 51.1 ± 0.4 | 13.2 ± 0.3 | addition |
| O=CC(=O)OCO | 51.9 ± 0.3 | -12.3 ± 0.3 | addition |


From CP(C)C=O.S

| product | barrier (kcal/mol) | reaction energy (kcal/mol) | kind |
|---|---|---|---|
| C[PH](C)(S)C=O | 27.2 ± 0.4 | 15.5 ± 0.4 | addition |
| CP(C)C(O)S | 32.0 ± 0.4 | -13.0 ± 0.4 | addition |
| CPC.O=CS | 54.1 ± 0.5 | -0.3 ± 0.4 |  |
| CP(C)C(=O)S.[H][H] | 57.9 ± 0.4 | 4.9 ± 0.4 |  |